Computed reactions, easiest found (electronic energies, gas phase; products apart; closed-shell steps only; machine-learned potential)

Start: FC1=CC=C2NC12
- N=C1C=CC(F)=C1: ΔE -259 ± 2 kJ/mol   Ea = 5 ± 2 kJ/mol  (ring opening)
- Fc1cc[c-][nH+]c1: ΔE -181 ± 2 kJ/mol   Ea = 93 ± 2 kJ/mol  (ring opening)
- FC1=C2NC2C=C1: ΔE 5 ± 2 kJ/mol   Ea = 160 ± 2 kJ/mol  ([1,5] hydrogen shift)


Start: C=C1C=C(N)SC(C)(CC)S1
- C=C=CC(N)=S.CCC(C)=S: ΔE 160 ± 3 kJ/mol   Ea = 216 ± 4 kJ/mol  (retro-[4+2] cycloaddition)
- C=C(CC(N)=S)S/C(C)=C/C: ΔE 29 ± 3 kJ/mol   Ea = 217 ± 3 kJ/mol
- C=C(CC)SC(=C)CC(N)=S: ΔE 41 ± 3 kJ/mol   Ea = 220 ± 3 kJ/mol
- C/C=C(/C)S/C(N)=C\C(C)=S: ΔE 63 ± 3 kJ/mol   Ea = 232 ± 3 kJ/mol
- C=C1CC(=N)SC(C)(CC)S1: ΔE 11 ± 3 kJ/mol   Ea = 255 ± 3 kJ/mol  ([1,3] hydrogen shift)
- C=C1C=C([NH-])[SH+]C(C)(CC)S1: ΔE 227 ± 3 kJ/mol   Ea = 264 ± 3 kJ/mol  ([1,3] hydrogen shift)
- C[C@@]12CC[C@@](C)(C=C(N)S1)S2: ΔE -47 ± 3 kJ/mol   Ea = 295 ± 9 kJ/mol


Start: O=C1C=CC2CC1=NN2
- C=C1N=[NH+]C=CC=C1[O-]: ΔE -43 ± 3 kJ/mol   Ea = 215 ± 9 kJ/mol  (ring opening)
- O=C1[C@@H]2C[C@H]3C[C@@]12N=N3: ΔE 95 ± 3 kJ/mol   Ea = 246 ± 3 kJ/mol
- [O-]C1=C2CC(C=C1)N=[NH+]2: ΔE 52 ± 3 kJ/mol   Ea = 272 ± 9 kJ/mol  ([1,2] hydrogen shift)